Isomers by computed energy, kcal/mol (gas phase, electronic energies; best shapes found; from a machine-learned potential, ±0.4 kcal/mol)

C=C(C)C(Cl)Br  0.0
Cl[C@@H]1C[C@H]1CBr  6.8
ClC(Br)C1CC1  7.6